Lowest calculated barriers found (gas phase, electronic energies; reactants and products apart)

Start: N[C@@H]1N[C@@H]2O[C@H]1N(F)C2=O

| product | reaction energy (kcal/mol) | barrier (kcal/mol) |
|---|---|---|
| N[C@@H]1N[C@@H]2OC=N[C@]2(F)O1 | -59 ± 1 | 38 ± 1 |
| N[C@H](F)N[C@@H]1OC=NC1=O | -60 ± 1 | 47 ± 1 |
| N.O=C1[C@@H]2N=C[C@@H](O2)N1F | 23 ± 1 | 51 ± 1 |
| N=C[C@H]1O[C@@H](N)C(=O)N1F | 5 ± 1 | 62 ± 1 |
| N[C@@H]1N=CC(=O)N(F)[C@@H]1O | -8 ± 1 | 64 ± 1 |
| N[C@H]1[C@H]2O[C@H]3N1[C@@]3(O)N2F | 20 ± 1 | 68 ± 1 |

Start: O[C@@]12C[C@@H]1[C@@H]2Cl

| product | reaction energy (kcal/mol) | barrier (kcal/mol) |
|---|---|---|
| C=C/C(O)=C/Cl | -37 ± 1 | 34 ± 1 |
| C=C(O)/C=C\Cl | -34 ± 1 | 38 ± 1 |
| C[C@@H]1C(=O)[C@H]1Cl | -16 ± 1 | 74 ± 1 |
| O=C1CC1CCl | -19 ± 1 | 75 ± 1 |

Start: C/C=C/C1=CN1.O=CC(F)CF

| product | reaction energy (kcal/mol) | barrier (kcal/mol) |
|---|---|---|
| C/C=C/C1=CN1[C@@H](O)[C@@H](F)CF | -17 ± 1 | 17 ± 1 |
| C/C=C/C1(O/C=C(\F)CF)CN1 | -42 ± 1 | 23 ± 1 |
| C=C[C@@H](C1=CN1)[C@@H](O)[C@H](F)CF | -13 ± 1 | 33 ± 1 |

Start: OC(Cl)OCCCCS

| product | reaction energy (kcal/mol) | barrier (kcal/mol) |
|---|---|---|
| Cl.O=COCCCCS | -5 ± 1 | 17 ± 1 |
| O=CCl.OCCCCS | 9 ± 1 | 45 ± 1 |
| C=CCCOC(O)Cl.S | 19 ± 1 | 74 ± 1 |
| OC(Cl)OCCCC=S.[H][H] | 33 ± 1 | 84 ± 1 |

Start: C[C@@H]1[C@H]2CCN1OC[C@H]2F

| product | reaction energy (kcal/mol) | barrier (kcal/mol) |
|---|---|---|
| C[C@H]1NCC[C@H]1[C@H](F)C=O | -28 ± 1 | 51 ± 2 |
| C[C@H]1N=CC[C@H]1[C@H](F)CO | -32 ± 1 | 53 ± 2 |
| C[C@]12NCC[C@H]1[C@H](F)CO2 | -41 ± 1 | 72 ± 1 |
| CC1C=CCN1OCCF | 18 ± 1 | 98 ± 2 |

Start: CO[C@@H]1S[C@@H]2C[C@@H](F)[C@H]12

| product | reaction energy (kcal/mol) | barrier (kcal/mol) |
|---|---|---|
| CO/C=C/C(F)CC=S | -3 ± 1 | 43 ± 1 |
| CO/C=C\C(F)CC=S | 0 ± 1 | 43 ± 1 |

Start: C/C=C/C(N)N.C/C=N/C1CC1

| product | reaction energy (kcal/mol) | barrier (kcal/mol) |
|---|---|---|
| C=C[C@@H](C(N)N)[C@@H](C)NC1CC1 | -13 ± 1 | 33 ± 1 |

Start: CC/C(S)=C/C(N)CC

| product | reaction energy (kcal/mol) | barrier (kcal/mol) |
|---|---|---|
| CC/C=C\C(=S)CC.N | 13 ± 1 | 26 ± 1 |
| CCC(=S)CC(N)CC | -1 ± 1 | 53 ± 1 |
| CC.CCC(=S)/C=C/N | 10 ± 1 | 54 ± 1 |
| CC.CCC(=S)/C=C\N | 4 ± 1 | 57 ± 1 |
| CC=C=CC(N)CC.S | 34 ± 1 | 83 ± 1 |
| C=C(S)CC.CCC=N | 20 ± 1 | 102 ± 1 |
| CC.CC/C(S)=C/C=N | 14 ± 1 | 104 ± 1 |